Calculated reaction energies (gas phase, no zero-point energy; reactants and products apart; closed-shell steps only; from a machine-learned potential, ±3 kJ/mol)

{
  "reactant": "CN1[C@H](O)[Si@H]([SiH3])C1(C)C",
  "reactions_kj_mol": [
    {
      "product": "CNC(C)(C)[SiH]([SiH3])C=O",
      "reaction_energy": -9
    },
    {
      "product": "C/N=C\\O.CC(C)=[SiH][SiH3]",
      "reaction_energy": 113,
      "type": "retro-[2+2] cycloaddition"
    }
  ]
}
{
  "reactant": "CC/C(=N\\O)C(C)(C)C",
  "reactions_kj_mol": [
    {
      "product": "CC.CC(C)(C)C#[N+][O-]",
      "reaction_energy": 130,
      "type": "loss of ethane"
    },
    {
      "product": "C.C=C(N=O)C(C)(C)C",
      "reaction_energy": 160,
      "type": "loss of methane"
    },
    {
      "product": "CCC(N=O)C(C)(C)C",
      "reaction_energy": 80,
      "type": "[1,3] hydrogen shift"
    }
  ]
}
{
  "reactant": "CC(=O)[N+]#CC[Si](C)(C)C",
  "reactions_kj_mol": [
    {
      "product": "C=C(O)[N+]#CC[Si](C)(C)C",
      "reaction_energy": 46,
      "type": "[1,3] hydrogen shift"
    },
    {
      "product": "CC(=O)[NH+]=C=C[Si](C)(C)C",
      "reaction_energy": 33
    }
  ]
}
{
  "reactant": "CC(O)CN(C)CCl",
  "reactions_kj_mol": [
    {
      "product": "C/C=C/N(C)CCl.O",
      "reaction_energy": 49,
      "type": "loss of water"
    },
    {
      "product": "C=CCN(C)CCl.O",
      "reaction_energy": 68,
      "type": "loss of water"
    },
    {
      "product": "C[C-](O)C[NH+](C)CCl",
      "reaction_energy": 321,
      "type": "[1,3] hydrogen shift"
    },
    {
      "product": "CCC(O)N(C)CCl",
      "reaction_energy": -12
    },
    {
      "product": "CC=O.CN(C)CCl",
      "reaction_energy": 66,
      "type": "loss of acetaldehyde"
    }
  ]
}
{
  "reactant": "C#CNC(=N)Cl.OC1(F)NS1",
  "reactions_kj_mol": [
    {
      "product": "C=C(NC(=N)Cl)OC1(F)NS1",
      "reaction_energy": -151,
      "type": "addition"
    },
    {
      "product": "C#CN.N=C(Cl)OC1(F)NS1",
      "reaction_energy": 37
    }
  ]
}
{
  "reactant": "C=C(ON=O)C(=S)N(C)N",
  "reactions_kj_mol": [
    {
      "product": "CN(N)C(=S)C(=O)CN=O",
      "reaction_energy": -65,
      "type": "[1,3] shift of a group"
    },
    {
      "product": "CN(N)C1(SN=O)CC1=O",
      "reaction_energy": 72
    },
    {
      "product": "C#CC(=S)N(C)N.O=NO",
      "reaction_energy": 117
    },
    {
      "product": "C=C=C(SON=O)N(C)N",
      "reaction_energy": 161,
      "type": "[3,3] sigmatropic shift"
    }
  ]
}